Calculated reactions (electronic energies, gas phase; relative to separate molecules; closed-shell steps only)

# C=C/C=C/C(F)F.CNC
1. C=CC(CC(F)F)N(C)C; barrier 40.2 ± 0.7 kcal/mol
2. CN(C)CC/C=C/C(F)F; barrier 42.0 ± 0.7 kcal/mol
3. CNCC(C)/C=C/C(F)F; barrier 68.3 ± 0.7 kcal/mol

# C=C/C=C/CF.CBC
1. CB(C)CC/C=C/CF; barrier 3.9 ± 0.6 kcal/mol
2. CB(C)C/C=C\CCF; barrier 23.2 ± 0.7 kcal/mol
3. CBC(/C=C/CF)CC; barrier 24.4 ± 0.7 kcal/mol
4. CBCC(C)/C=C/CF; barrier 24.9 ± 0.7 kcal/mol
5. CBCC/C=C\CCF; barrier 39.9 ± 0.6 kcal/mol
6. CB(C)C/C=C/CCF; barrier 45.2 ± 0.7 kcal/mol
7. CBCC(/C=C\C)CF; barrier 47.2 ± 0.6 kcal/mol

# C=C/C=C\C(C)(C)C.CBC
1. CB(C)CC/C=C\C(C)(C)C; barrier 6.5 ± 0.8 kcal/mol

# C=CC=C.CBC
1. C=CCCB(C)C; barrier 3.8 ± 0.5 kcal/mol
2. C=CC(C)B(C)C; barrier 4.0 ± 0.5 kcal/mol
3. C=CC(BC)CC; barrier 23.8 ± 0.5 kcal/mol
4. C=CC(C)CBC; barrier 24.6 ± 0.5 kcal/mol
5. C=CC(=C)B(C)C.[H][H]; barrier 29.4 ± 0.5 kcal/mol
6. C/C=C\CB(C)C; barrier 36.1 ± 0.5 kcal/mol
7. C/C=C/CB(C)C; barrier 45.0 ± 0.5 kcal/mol

# C=C/C=C\CN.CBC
1. CB(C)CC/C=C\CN; barrier 3.5 ± 0.7 kcal/mol
2. C=CCC(CN)B(C)C; barrier 4.3 ± 0.7 kcal/mol
3. C=C[C@@H](BC)[C@@H](C)CN; barrier 25.8 ± 0.6 kcal/mol
4. CBCC/C=C\CCN; barrier 40.7 ± 0.6 kcal/mol
5. C/C=C/C(CN)B(C)C; barrier 46.0 ± 0.7 kcal/mol

# C=C/C=C/OC.CBC
1. C=CCC(OC)B(C)C; barrier 11.8 ± 0.7 kcal/mol
2. CCBCC/C=C/OC; barrier 57.8 ± 0.6 kcal/mol

# C=C/C=C/S(C)(=O)=O.CCO
1. C=CC(C=S(C)(=O)O)OCC; barrier 38.0 ± 0.8 kcal/mol
2. CC(/C=C/S(C)(=O)=O)CCO; barrier 59.7 ± 2.1 kcal/mol
3. C=CC(C=S(C)(=O)O)CCO; barrier 75.5 ± 0.8 kcal/mol

# C=C/C=C/C(C)(C)C.CCO
1. CC(C)(C)C/C=C\CCCO; barrier 61.6 ± 0.4 kcal/mol
2. C=C[C@@H](CC(C)(C)C)[C@@H](C)O; barrier 90.7 ± 0.7 kcal/mol